[1,2] hydrogen shift, calculated reaction energy (gas phase, no zero-point energy; closed-shell steps only; ±0.6 kcal/mol)

reaction energy in kcal/mol
CC1=CCBC(N)=C1F>>CC1=C(F)C(=[NH2+])[BH2-]C=C1  +10.9
CC1=CCBC(N)=C1F>>CC1=C(F)C(=[NH2+])[BH-]=CC1  +11.7
CCC(F)C(C)(C)NS>>CCC(F)C(C)(C)[NH2+][S-]  +9.2
O/C(CS)=[NH+]\[Si-](Cl)CF>>O/C(CS)=N\[SiH](Cl)CF  -25.3
CC#COC#CS>>CC#C[O+]=C=C[S-]  +19.8
CCC(=C/C#N)/C(Cl)=N/PC>>CC/C(=C/C#N)[C-](Cl)/[NH+]=P/C  +14.4
O=C1NC(Br)C=C1Cl>>[O-]C1=C(Cl)CC(Br)=[NH+]1  +38.3
CCC1=COC1Br>>CCC1C=[O+][C-]1Br  +43.4
C=C(C(=O)ON)C1(C)CN1>>C=C(C(=O)ON)C1(C)[CH-][NH2+]1  +48.8
C=c1onc/c1=C\C>>C=c1o[nH+][c-]/c1=C\C  +34.8
C=CC(OC#CN)C(C)=O>>C=CC(O[C]C=N)C(C)=O  +20.3
CC(=O)Cc1c[n+](C)[c-]n1C>>CC(=O)CC1=[C-][NH+](C)[C]N1C  +71.1